Calculated barriers for different R in [R]CO with methyl vinyl ether (addition) (gas phase, no zero-point energy; relative to separate molecules; lowest routes found; from a machine-learned potential, ±0.5 kcal/mol)

R = trifluoromethyl: C=COC.OCC(F)(F)F → COC(C)OCC(F)(F)F

R,barrier relative to R = H / kcal/mol,reaction energy / kcal/mol
trifluoromethyl,-4.2,-19.2
cyclopropyl,1.0,-19.7
isopropyl,-0.6,-21.8
methoxycarbonyl,-0.8,-18.9
chloromethyl,-2.1,-18.7
dimethylphosphino,-1.4,-21.0
ethynyl,-3.0,-19.6
methyl,-0.1,-20.6
H,0.0,-21.8
methylthio,-2.0,-20.2
carbamoyl,-0.6,-19.7
amino,1.0,-20.5
acetamido,1.5,-16.5
(R = H: 45.2 kcal/mol)